Hydrogen shift: 10 computed examples (gas phase, no zero-point energy; closed-shell steps only)

barrier, reaction energy in eV
CC1=C(C)C(C)(C)NN1 → CC1=[NH+][N-]C(C)(C)C1C: 2.29 ± 0.03, 0.64 ± 0.03
COC1=C(S)CSN=C1F → COC1=C(S)[CH-][S+]=NC1F: 2.37 ± 0.03, 0.75 ± 0.03
FC1NO[SiH2]1 → FC1[NH2+]O[SiH-]1: 2.67 ± 0.02, 1.48 ± 0.02
NC1OCN2COC=C12 → NC1OC[N+]2=COC[C-]12: 2.84 ± 0.03, 1.51 ± 0.03
COC1=CCNCC1C → COC1=CC[NH2+]C[C-]1C: 2.95 ± 0.03, 2.34 ± 0.03
C=CC1=NC(CN)NS1 → C=C[C-]1NC(CN)N=[S+]1: 3.01 ± 0.03, 1.25 ± 0.03
C=C1CCOCN1C → C=C1[CH-]COC[NH+]1C: 3.34 ± 0.02, 2.49 ± 0.02
OC1(CCl)CNC(=S)N1 → OC1(CCl)C[NH2+]C([S-])=N1: 3.60 ± 0.03, 1.21 ± 0.03
CC(C)=C1C=NCN1 → CC(C)=C1C=[NH+]C[N-]1: 3.85 ± 0.03, 1.60 ± 0.09
O[C@H]1CO[C@@H]1CF → O[C-]1C[OH+]C1CF: 3.96 ± 0.02, 3.70 ± 0.02